Lowest calculated barriers found (gas phase, no zero-point energy; reactants and products apart; closed-shell steps only; machine-learned potential)

{
  "reactant": "N=C(C#CO)/N=C1\\COC1S",
  "reactions_kcal_mol": [
    {
      "product": "N/C(C#CO)=N\\C1=COC1S",
      "barrier": 32,
      "reaction_energy": 0,
      "error": 1,
      "type": "[1,5] hydrogen shift"
    },
    {
      "product": "N=C(C#CO)/N=C(/C=S)CO",
      "barrier": 35,
      "reaction_energy": -13,
      "error": 1
    },
    {
      "product": "NC(=C=C=O)/N=C1\\COC1S",
      "barrier": 60,
      "reaction_energy": -28,
      "error": 1,
      "type": "[1,5] hydrogen shift"
    }
  ]
}

{
  "reactant": "C#CC(O)(O)O.OC1CCSO1",
  "reactions_kcal_mol": [
    {
      "product": "C=C(OC1CCSO1)C(O)(O)O",
      "barrier": 50,
      "reaction_energy": -34,
      "error": 1,
      "type": "addition"
    },
    {
      "product": "OC(O)=C(O)COC1CCSO1",
      "barrier": 70,
      "reaction_energy": -29,
      "error": 1
    }
  ]
}

{
  "reactant": "BN(C)CCl.C/N=C(\\N)C=N",
  "reactions_kcal_mol": [
    {
      "product": "BN(C)C(Cl)N/C=C(/N)NC",
      "barrier": 51,
      "reaction_energy": -4,
      "error": 1,
      "type": "addition"
    }
  ]
}

{
  "reactant": "CC(C)=NC(Cl)(Cl)N=O",
  "reactions_kcal_mol": [
    {
      "product": "CC1(C)N=C(Cl)N(Cl)O1",
      "barrier": 19,
      "reaction_energy": -6,
      "error": 1
    },
    {
      "product": "CC(C)(Cl)/N=C(/Cl)N=O",
      "barrier": 34,
      "reaction_energy": 0,
      "error": 2,
      "type": "[1,3] shift of a group"
    },
    {
      "product": "C=C(C)/N=C(\\Cl)N=O.Cl",
      "barrier": 43,
      "reaction_energy": 13,
      "error": 1,
      "type": "loss of hydrogen chloride"
    },
    {
      "product": "C=C(C)NC(Cl)(Cl)N=O",
      "barrier": 66,
      "reaction_energy": 2,
      "error": 1,
      "type": "[1,3] hydrogen shift"
    }
  ]
}

{
  "reactant": "C[C@@H]1CC(CF)=N[C@@H]1CN",
  "reactions_kcal_mol": [
    {
      "product": "C[C@@H]1C[C@]2(CF)NC[C@H]1N2",
      "barrier": 64,
      "reaction_energy": -1,
      "error": 1
    },
    {
      "product": "C=C1N=C(CF)CC1C.N",
      "barrier": 72,
      "reaction_energy": 11,
      "error": 1,
      "type": "loss of ammonia"
    }
  ]
}

{
  "reactant": "CNC(=C=C=O)CSC",
  "reactions_kcal_mol": [
    {
      "product": "C=C(C=C=O)NC.C=S",
      "barrier": 45,
      "reaction_energy": 28,
      "error": 1
    },
    {
      "product": "C/N=C(/C=C=O)CSC",
      "barrier": 45,
      "reaction_energy": -2,
      "error": 1,
      "type": "[1,3] hydrogen shift"
    },
    {
      "product": "CN/C(C#CO)=C\\SC",
      "barrier": 79,
      "reaction_energy": 32,
      "error": 1,
      "type": "[1,5] hydrogen shift"
    },
    {
      "product": "CN=C=C=C=O.CSC",
      "barrier": 93,
      "reaction_energy": 24,
      "error": 1
    }
  ]
}